Calculated relative energies of isomers, kJ/mol (gas phase, electronic energies; best shapes found; machine-learned potential, ±3 kJ/mol)

isomer,energy
C=C[C@H](N)[C@@H](C)O,0
C[C@H]1O[C@H](C)C1N,27
C[C@H]1[OH+][C@H](C)[C-]1N,395

isomer,energy
C=C(C)/C(C)=[NH+]\C(C)(C)C,0
C=C(C)C1C[NH+]1C(C)(C)C,73
C=C(C)C1C[NH+]1CC(C)C,96